Easiest reactions found, calculated (gas phase, electronic energies; reactants and products apart)

From COC(=O)/C=C\N.Oc1ccccc1
  COC(=O)CC(N)Oc1ccccc1   barrier 34.4 ± 1.0 kcal/mol, ΔE = -8.2 ± 1.0 kcal/mol  (addition)
  COC(=O)[C@@H]1[C@@H]2C=C[C@@H](C(O)=C2)[C@@H]1N   barrier 45.4 ± 1.0 kcal/mol, ΔE = 15.1 ± 1.0 kcal/mol  ([4+2] cycloaddition)
From C=CC(=N)C(=N)CC
  CCC(=N)C1=CCN1   barrier 47.9 ± 0.6 kcal/mol, ΔE = 17.0 ± 0.6 kcal/mol  (ring closure (ring of 4))
  C=CC#N.CC[C]N   barrier 49.6 ± 0.6 kcal/mol, ΔE = 46.0 ± 0.6 kcal/mol
  C=C=C(N)C(=N)CC   barrier 72.5 ± 0.6 kcal/mol, ΔE = 14.6 ± 0.6 kcal/mol  ([1,3] hydrogen shift)
  C=CC=N.CCC#N   barrier 81.8 ± 2.1 kcal/mol, ΔE = 7.2 ± 0.6 kcal/mol
  CCC1=NCCC1=N   barrier 87.8 ± 0.6 kcal/mol, ΔE = -17.0 ± 0.6 kcal/mol
  CCC1=NC(C)C1=N   barrier 88.1 ± 0.6 kcal/mol, ΔE = 6.5 ± 0.6 kcal/mol
From C/C=C/C(=O)OC.c1cc[nH]c1
  COC(=O)[C@@H]1[C@@H](C)[C@H]2C=C[C@@H]1N2   barrier 19.5 ± 0.8 kcal/mol, ΔE = -2.2 ± 0.8 kcal/mol  ([4+2] cycloaddition)
  C=C[C@@H](C(=O)OC)[C@@H]1C=CNC1   barrier 47.1 ± 0.9 kcal/mol, ΔE = 6.2 ± 0.8 kcal/mol  (addition)
  C/C=C(/C(=O)OC)C1C=CCN1   barrier 61.7 ± 0.8 kcal/mol, ΔE = 7.1 ± 0.8 kcal/mol  (addition)